Easiest reactions found, calculated (electronic energies, gas phase; products apart; ±0.02 eV)

{
 "reactant": "CNC1(Cl)C=CC1=O",
 "reactions_ev": [
  {
   "product": "C/N=C1/C=CC1=O.Cl",
   "barrier": 0.79,
   "reaction_energy": 0.57,
   "type": "loss of hydrogen chloride"
  },
  {
   "product": "C/N=C1\\C=CC1=O.Cl",
   "barrier": 1.08,
   "reaction_energy": 0.7,
   "type": "loss of hydrogen chloride"
  },
  {
   "product": "CN/C(Cl)=C\\C=C=O",
   "barrier": 1.58,
   "reaction_energy": -0.11,
   "type": "ring opening"
  },
  {
   "product": "C=N.O=C1CC=C1Cl",
   "barrier": 2.42,
   "reaction_energy": 0.92
  },
  {
   "product": "C=CC(=O)/C(Cl)=N/C",
   "barrier": 2.68,
   "reaction_energy": -0.45
  }
 ]
}

{
 "reactant": "C#C[C@@]1(O)[C@@H](C)CN1C",
 "reactions_ev": [
  {
   "product": "C#CC(=O)C(C)CNC",
   "barrier": 1.58,
   "reaction_energy": -0.42
  },
  {
   "product": "C=C=C(O)C(C)CN=C",
   "barrier": 1.6,
   "reaction_energy": -0.3
  },
  {
   "product": "C=C=C(O)N(C)CC=C",
   "barrier": 2.13,
   "reaction_energy": 0.18
  },
  {
   "product": "CC1C[N+]2(C)C=[C-]C12O",
   "barrier": 2.29,
   "reaction_energy": 1.82,
   "type": "ring closure (ring of 4)"
  },
  {
   "product": "C#CC(=O)N(C)CCC",
   "barrier": 3.51,
   "reaction_energy": -1.01
  }
 ]
}

{
 "reactant": "C#CC(C)(N)OC",
 "reactions_ev": [
  {
   "product": "C=C=C(C)N.C=O",
   "barrier": 1.89,
   "reaction_energy": 0.45,
   "type": "loss of formaldehyde"
  },
  {
   "product": "C#CC(C)=N.CO",
   "barrier": 2.34,
   "reaction_energy": 0.55,
   "type": "loss of methanol"
  },
  {
   "product": "C#CC(=C)N.CO",
   "barrier": 2.63,
   "reaction_energy": 0.71,
   "type": "loss of methanol"
  },
  {
   "product": "C.C#CC(=N)OC",
   "barrier": 4.62,
   "reaction_energy": 0.31,
   "type": "loss of methane"
  }
 ]
}